[1,5] shift of a group, calculated (gas phase, electronic energies; closed-shell steps only)

(barrier, reaction energy; kJ/mol)
CC1=C(O)C(=O)C(C)O1>>CC(=O)/C(O)=C1/OC1C  222 ± 2  146 ± 2
C=C(O)/C=C1\CO1>>O=C1C=C(O)CC1  100 ± 1  -241 ± 1
CO/C(O)=C(/C)C(C)=O>>CO/C(C)=C(/C)C(=O)O  213 ± 2  -29 ± 2
OC(=C=C=S)/N=C1\NO1>>O=C1N=C(O)C(=C=S)N1  8 ± 3  -393 ± 3
CPC(C)/N=C(/C)C=O>>C/C=N/C(C)=C\OPC  133 ± 3  -12 ± 3
C#CC1=C(CN)CC1>>C=C1CCC1=C=CN  255 ± 2  -10 ± 2